Isomers by computed energy, kcal/mol (gas phase, electronic energies; best shapes found; from a machine-learned potential, ±0.7 kcal/mol)

isomer,energy
C/C=C/CC1CSCSC1,0.0
C=C1CC[C@@H](C)[C@@H](S)SC1,2.0
C[C@@H]1C=C[C@H](CSCS)C1,3.1
C=C(C/C=C/C)CSCS,16.9